Easiest reactions found, calculated (electronic energies, gas phase; relative to separate molecules; products in contact; machine-learned potential, ±2 kcal/mol)

NC1=CN=C=C1.OC1=NC(O)C1
→ NC1=C[C@@H]([C@H]2C(O)=N[C@@H]2O)N=C1: energy change -84 kcal/mol; barrier 4 kcal/mol  (addition)
→ NC1C=C=[N+]=C1.OC1=CC(O)[N-]1: energy change +28 kcal/mol; barrier 42 kcal/mol  (hydrogen transfer between molecules)